Calculated reactions, lowest barriers found (electronic energies, gas phase; reactants and products apart; ±0.6 kcal/mol)

reaction, reaction energy, barrier (kcal/mol)
CC1=CCSP(C)O1 -> C=CC(C)=O.CP=S | 35.2 | 34.4
CC1=CCSP(C)O1 -> C=PSCCC(C)=O | 22.2 | 54.3
CC1=CCSP(C)O1 -> C=CC(C)(C)OP=S | 5.1 | 57.8
CC1=CCSP(C)O1 -> C=PO/C(C)=C\CS | 35.6 | 67.7
CN.COOCC(C)=O -> CNC(C)(O)COOC | -11.0 | 27.1